Calculated barriers (gas phase, no zero-point energy; closed-shell steps only)

product, barrier (kJ/mol)

**C=C1OCCC1C(C)C**
C=CC.CC1=CCCO1	249 ± 2
C=C=C(CCO)C(C)C	378 ± 2
C[C@H]1CC[C@H]2OCC[C@H]12	502 ± 3

---

**C[C@](S)(Cl)C[C@H]1CC12CC2**
C=C(S)CC1CC12CC2.Cl	169 ± 3
CC(=S)CC1CC12CC2.Cl	172 ± 3
C/C(S)=C\C1CC12CC2.Cl	179 ± 3
CC(S)(Cl)/C=C/C1(C)CC1	302 ± 9
CC(S)(Cl)CCCC1=CC1	380 ± 9
C[C@H](C[C@@](C)(S)Cl)C1=CC1	380 ± 9